Lowest calculated barriers found (gas phase, no zero-point energy; products in contact; closed-shell steps only; from a machine-learned potential)

{"reactant": "N#[N+]c1cccc(N)c1", "reactions_kcal_mol": [{"product": "N#[N+]C1=CC(=N)C=CC1", "barrier": 117.0, "reaction_energy": 34.5, "error": 0.7, "type": "[1,5] hydrogen shift"}]}
{"reactant": "CN(C)c1cccc([N+]#N)c1", "reactions_kcal_mol": [{"product": "C=NC.N#[N+]c1ccccc1", "barrier": 98.7, "reaction_energy": 15.5, "error": 2.2}, {"product": "CN(C)[C@@H]1C=C[C@]2([N+]#N)C=C12", "barrier": 102.9, "reaction_energy": 87.9, "error": 2.2}]}
{"reactant": "C#CCc1cccc([N+]#N)c1", "reactions_kcal_mol": [{"product": "C#C[C@@H]1[C@@H]2C=CC=C([N+]#N)[C@H]12", "barrier": 76.3, "reaction_energy": 31.1, "error": 2.2}, {"product": "C#C/C=C1/C=CC=C([N+]#N)C1", "barrier": 93.7, "reaction_energy": 20.6, "error": 0.9, "type": "hydrogen shift"}]}
{"reactant": "C=Cc1cccc([N+]#N)c1", "reactions_kcal_mol": [{"product": "N#[N+]C1=CC2=CCC2C=C1", "barrier": 55.3, "reaction_energy": 41.6, "error": 0.7, "type": "ring closure (ring of 4)"}]}
{"reactant": "N#[N+]c1cccc(-c2ccc(N)cc2)c1", "reactions_kcal_mol": [{"product": "N#[N+]c1cccc(C2=CCC(=N)C=C2)c1", "barrier": 82.9, "reaction_energy": 34.2, "error": 1.1, "type": "[1,3] hydrogen shift"}]}
{"reactant": "N#[N+]c1cccc(CC(=O)O)c1", "reactions_kcal_mol": [{"product": "N#[N+][C@@H]1C=CC=C2CC(=O)O[C@H]21", "barrier": 85.2, "reaction_energy": 36.3, "error": 0.9}]}
{"reactant": "N#[N+]c1cccc(CO)c1", "reactions_kcal_mol": [{"product": "N#[N+]C1=C[C@@H]2[C@H](O)[C@@H]2C=C1", "barrier": 81.3, "reaction_energy": 33.3, "error": 2.1}, {"product": "C=O.N#[N+]c1ccccc1", "barrier": 91.8, "reaction_energy": 15.3, "error": 0.8, "type": "loss of formaldehyde"}, {"product": "N#[N+]c1cccc(C=O)c1.[H][H]", "barrier": 98.3, "reaction_energy": 30.1, "error": 0.7, "type": "loss of hydrogen"}]}
{"reactant": "N#[N+]c1cccc(-c2ccc([N+](=O)[O-])cc2)c1", "reactions_kcal_mol": [{"product": "N#[N+]c1cccc(-c2ccc(ON=O)cc2)c1", "barrier": 61.2, "reaction_energy": -3.8, "error": 1.2, "type": "[1,2] shift of a group"}]}
{"reactant": "N#[N+]c1cccc(Cl)c1", "reactions_kcal_mol": [{"product": "ClC1=CC=[C+]C=C1.N#N", "barrier": 75.7, "reaction_energy": 33.1, "error": 0.7, "type": "loss of nitrogen"}, {"product": "ClC1=C=CC=C[CH+]1.N#N", "barrier": 76.2, "reaction_energy": 37.6, "error": 0.8, "type": "loss of nitrogen"}]}
{"reactant": "N#[N+]c1cccc(C(N)=O)c1", "reactions_kcal_mol": [{"product": "N#[N+]c1cccc(C(=N)O)c1", "barrier": 48.4, "reaction_energy": 12.8, "error": 0.8, "type": "[1,3] hydrogen shift"}, {"product": "N#[N+]c1ccccc1.N=C=O", "barrier": 78.9, "reaction_energy": 8.6, "error": 0.8, "type": "loss of isocyanic acid"}]}
{"reactant": "N#[N+]c1cccc(O)c1", "reactions_kcal_mol": [{"product": "N#[N+]C1=CC=CC(=O)C1", "barrier": 78.5, "reaction_energy": 26.3, "error": 0.6, "type": "hydrogen shift"}, {"product": "N#[N+]C1=CC(=O)CC=C1", "barrier": 83.2, "reaction_energy": 31.7, "error": 0.7, "type": "[1,3] hydrogen shift"}]}
{"reactant": "CP(C)c1cccc([N+]#N)c1", "reactions_kcal_mol": [{"product": "CP12(C)[CH+]C13C=CC=C32.N#N", "barrier": 53.0, "reaction_energy": -16.8, "error": 0.8, "type": "loss of nitrogen"}, {"product": "C=P(C)=C1C=C([N+]#N)C=CC1", "barrier": 68.2, "reaction_energy": 32.7, "error": 2.2, "type": "[1,4] hydrogen shift"}, {"product": "C=PC.N#[N+]c1ccccc1", "barrier": 91.9, "reaction_energy": 25.8, "error": 0.8}]}